Loss of formaldehyde, calculated (electronic energies, gas phase; closed-shell steps only; ±3 kJ/mol)

(barrier; kJ/mol)
- COC(C)(C)C#COCS → C=O.CC(C)=C=COCS: 182
- C/C=C(\N=O)N(Br)CO → C/C=C(\N=O)NBr.C=O: 211
- CON(CO)OSC → C=O.CONOSC: 215
- CN=C=CSCO → C=O.CN=C=CS: 224
- OCC(O)/N=C(/F)CCl → C=O.O/C=N\C(F)CCl: 253
- CC#C[C@H](Cl)[C@@](C)(N)CO → C=O.CC#C[C@H](Cl)[C@@H](C)N: 405